Easiest reactions found, calculated (electronic energies, gas phase; products apart; machine-learned potential, ±3 kJ/mol)

Start: CCC[Si](F)(F)C(C)(C)O
1. C=C(C)[Si](F)(F)CCC.O; barrier 225 kJ/mol, reaction energy +44 kJ/mol
2. CC[CH-][Si](F)(F)[OH+]C(C)C; barrier 410 kJ/mol, reaction energy +186 kJ/mol